Isomers by computed energy, kcal/mol (electronic energies, gas phase; best shapes found)

isomer,energy
CCC(CCO)C(=O)O,0.0
C[C@@H]1OCC[C@@H]1C(O)O,15.7 ± 0.4
C/C=C(\CCO)C(O)O,25.6 ± 0.4

---

isomer,energy
CCCC(C)C(C)=O,0.0
CCC/C=C(/C)OC,24.7 ± 0.3
COC(C)C1CCC1,31.2 ± 0.3
[CH2-]/[O+]=C(/C)CCCC,71.4 ± 0.3

---

isomer,energy
CC1C=CN=C1C=O,0.0
CC1CC=NC1=C=O,7.8 ± 0.6
O=C1CC2CCN=C12,18.9 ± 0.6
C[C@@H]1C=CN2C(=O)[C@H]12,25.4 ± 0.6
C=CC/C=N\C#CO,60.3 ± 0.6

---

isomer,energy
BN(C=O)CC,0.0
[BH3-]N(C#[O+])CC,37.0 ± 0.4
[BH3-]/[N+](C=O)=C\C,37.5 ± 0.4

---

isomer,energy
CC=C=C(F)/C(C#N)=C/N,0.0
CC=C=C(F)C(=C=N)C=N,29.3 ± 0.7
C=CC1=C(F)C1(C#N)CN,33.0 ± 0.7

---

isomer,energy
CCN1C(=O)CC1(C)Cl,0.0
CCNC(C)(Cl)C=C=O,19.1 ± 0.6
CCN1C(O)=CC1(C)Cl,35.6 ± 0.6

---

isomer,energy
CC(=N)NCC(=O)O,0.0
CC1(N)NCC(=O)O1,1.8 ± 0.6
CC1NCC(=O)ON1,49.3 ± 0.6
C/C=N/CC(=O)ON,55.2 ± 0.6
C=CNCC(=O)ON,60.3 ± 0.6
CC1NC=C(O)ON1,66.8 ± 0.6
C[C@@H]1NO[C@@]2(O)CN12,80.3 ± 0.6
CC(NO)NC=C=O,81.0 ± 0.6

---

isomer,energy
C=CCC(=O)C(C)(Cl)CC,0.0
C=CC/C(OC)=C(\Cl)CC,25.3 ± 0.7
C/C=C(\Cl)[C@@]1(OC)C[C@@H]1C,28.9 ± 0.7
CC[C@@H](Cl)[C@@]1(OC)C=CC1,31.9 ± 0.7
CC[C@@]1(Cl)C[C@@H]2C[C@@]21OC,32.4 ± 0.7

---

isomer,energy
C=C(Cl)CN(C)[SiH2]O,0.0
CN1CC(Cl)(CO)[SiH2]1,38.6 ± 0.6
C=NCC([SiH3])(Cl)CO,53.5 ± 0.6

---

isomer,energy
O[C@@H]1CP([SiH3])N[C@@H](S)C1=S,0.0
OCCP([SiH3])/[NH+]=C\C(=S)[S-],13.6 ± 0.7
O[C@@H]1CP([SiH3])[NH2+][C@@H]([S-])C1=S,23.8 ± 0.7